Easiest reactions found, calculated (electronic energies, gas phase; products apart; closed-shell steps only; machine-learned potential)

# CO[C@@H](NO)[C@@H](C)F
  CC(F)/C=N/O.CO   reaction energy 36 ± 2 kJ/mol; activation energy 260 ± 2 kJ/mol  (loss of methanol)
  COC(=N)C(C)F.O   reaction energy -155 ± 2 kJ/mol; activation energy 278 ± 2 kJ/mol  (loss of water)
  C[OH+][CH-]C(C)F.N=O   reaction energy 470 ± 9 kJ/mol; activation energy 430 ± 3 kJ/mol